Isomers, calculated energies in kcal/mol (gas phase, no zero-point energy; best shapes found; ±0.6 kcal/mol)

O=C(F)C1=COCN1 < O=CNC1(F)C=C1O < [O-]C1=COC[NH+]=C1F < O=C1[C@H]2OCN[C@@]12F < O[C@@]12[C@H]3OCN1[C@]32F
0.0, 29.4, 41.3, 50.6, 74.2